Isomers by computed energy, kJ/mol (gas phase, no zero-point energy; best shapes found; ±2 kJ/mol)

CC(CN)C(N)=O < CC(CN)C(=N)O < C/C(CN)=C(/N)O < C[C@@H]1[C@H](N)[C@]1(N)O
0, 55, 103, 145

OC/C=C1/CCOC1Cl < O=C/C(=C\CO)CCCl < Cl[C@@H]1OCC[C@@H]1[C@@H]1CO1 < OC[C@@H]1[C@H]2OCC[C@@]12Cl
0, 6, 47, 53

C1=N[C@@H]2SC[C@@H]2C1 < SCC1C=CN=C1 < S=CC1CC=NC1 < S=CC1C=NCC1 < C=CC/C=N\C=S
0, 12, 13, 16, 74

CNC(C)(CSC)SCl < CNC(C)(CSCl)SC < C[NH+](C)C(C)([S-])CSCl
0, 3, 88